Isomers, calculated energies in kJ/mol (electronic energies, gas phase; best shapes found; from a machine-learned potential)

FC1CCC=N1  0
C/C=N\C=C\F  95 ± 2
C=C/N=C\CF  109 ± 2

COCCC(O)NC(C)=O  0
C=C(O)NC(O)CCOC  109 ± 3
COCCC([OH2+])/N=C(/C)[O-]  198 ± 3
CO[C]C[C@H](O)N[C@@H](C)O  293 ± 3

Nc1ccc(C(O)COC(F)(F)F)cc1  0
N=C1C=CC(C(O)COC(F)(F)F)=CC1  116 ± 4
NC1=CC[C@]2(C=C1)O[C@@H]2COC(F)(F)F  183 ± 4
O[C@H](COC(F)(F)F)C1=C[C@H]2N[C@H]2C=C1  186 ± 4

CCC(N)OC(C)=O  0
C[C@]1(O)CC[C@@H](N)O1  27 ± 2
C[C@]1(O)CC[C@H](N)O1  31 ± 2
C[C@]1(O)CC[C@H](O)N1  44 ± 2
CC(=O)CCC(N)O  51 ± 2
C/C(O)=C/CC(N)O  78 ± 2
C/C(O)=C\CC(N)O  99 ± 2
C=C(O)CCC(N)O  103 ± 2
CC(=O)C[CH-]C([NH3+])O  320 ± 2

CCC=C=C(Cl)C(N)=S  0
CCC=C=C(Cl)C(=N)S  43 ± 3
CCC#C/C(Cl)=C(/N)S  44 ± 3

CC/N=C(/C)F  0
C/C=N/C(C)F  13 ± 2
C/C=N/CCF  47 ± 2
CC/N=C/CF  60 ± 2
CCN1CC1F  116 ± 2